Computed activation energies (electronic energies, gas phase; closed-shell steps only; from a machine-learned potential)

Start: N[C@@H]1O[C@H]1[C@@H](Cl)CF

| product | barrier (kcal/mol) |
|---|---|
| N[C@H](C=O)[C@@H](Cl)CF | 37 ± 1 |
| N[C@@H]1O[C@H](CF)[C@H]1Cl | 56 ± 1 |
| Cl.N[C@@H]1O[C@H]1/C=C/F | 64 ± 1 |
| NC(O)/C=C(\Cl)CF | 64 ± 1 |
| C=C(Cl)[C@@H]1O[C@H]1N.F | 67 ± 1 |
| Cl.NC1O/C1=C\CF | 73 ± 1 |


Start: C#CC1(C#C)COC1S

| product | barrier (kcal/mol) |
|---|---|
| C#CC(=C=C)COC=S | 28 ± 1 |
| C#CC(C#C)(C=S)CO | 38 ± 1 |
| C#CC(=C)C#C.O=CS | 45 ± 2 |
| C#CC(C#C)COC=S | 63 ± 1 |


Start: C[C@@H](F)[C@]1(C)C[C@H]1N

| product | barrier (kcal/mol) |
|---|---|
| C=C[C@]1(C)C[C@H]1N.F | 62 ± 1 |
| C[C@@H](F)[C@]1(C)[CH-][C@H]1[NH3+] | 73 ± 1 |